Isomers, calculated energies in kcal/mol (electronic energies, gas phase; best shapes found; from a machine-learned potential, ±0.5 kcal/mol)

OC1=CCOC1=S < O=C1CCOC1=S < O=CCC(=O)C=S < [O-]C12C3COC1[S+]32
0.0, 4.5, 16.1, 24.2